Isomers by computed energy, kcal/mol (gas phase, no zero-point energy; best shapes found; from a machine-learned potential, ±0.6 kcal/mol)

NCOC/N=C/C=O  0.0
NCOC/N=C\C=O  4.6
NCOCN1C=CO1  57.1
NCOCN1C[C]O1  89.8

COC(F)NN  0.0
CC(F)ONN  25.9
CC(NN)OF  70.5